Loss of water, calculated (gas phase, electronic energies; products apart; closed-shell steps only; ±0.6 kcal/mol)

barrier, reaction energy in kcal/mol
CCCC(=N)O>>CCC=C=N.O  83.4  +35.9
C=CCCC(=N)O>>C=CCCC#N.O  64.6  +8.6
C[C@@]1(N)NCC[C@]1(O)CCl>>CC1(N)NCC=C1CCl.O  75.7  +15.0
C=C=C1C=CCC1(O)Cl>>C=C=C1C=CC=C1Cl.O  72.0  +12.0
BCC[S+]([BH2-]C(O)S)CN>>BCC[S+]([BH2-]C=S)CN.O  43.7  +14.4
CCC[C@@H](C)[C@](C)(O)CO>>CCCC(C)/C(C)=C\O.O  69.8  +11.9